Calculated reactions (gas phase, electronic energies; relative to separate molecules; closed-shell steps only)

product, barrier (kcal/mol)

# CCCC(=N)Br.C[SiH2]C(N)=S
CCCC(N)(Br)SC(=N)[SiH2]C	21.5 ± 0.8
CC/C=C(\Br)NC(N)(S)[SiH2]C	43.0 ± 0.8
CCCC(C)(Br)N[SiH2]C(N)=S	65.0 ± 0.8
CCCC(Br)NSC(=N)[SiH2]C	91.3 ± 0.8
# CCON(SC)C(=N)OF
CC=O.CS/N=C(\N)OF	33.5 ± 0.7
C/[S+]=N\C(N)=O.CC=O.[F-]	36.1 ± 0.7
C=C.CSN(O)C(=N)OF	66.4 ± 0.7
# C#CO/C(=C\C)CC
C=C=O.CC=C=CC	45.0 ± 0.3
C/C=C(\C=C=O)CC	56.9 ± 0.4
C#CO.CC=C=CC	67.9 ± 0.3
# CC1ON=C[SiH2]N1C=O
C=CO/N=C\[SiH2]/N=C/O	55.1 ± 0.6
C=CN(C=O)[SiH2]CN=O	57.9 ± 0.7
C=CN(C=O)[SiH2]/C=N\O	58.1 ± 0.7
# CSSC1C=C1.N[C@@H]1C[C@]1(S)Cl
CSS[C@@H]1[CH-][C@H]1[NH2+][C@@H]1C[C@]1(S)Cl	24.9 ± 0.8
# C=NC(=C=O)C#CC#CC
C#N.CC#CC=C=C=C=O	54.0 ± 0.8